Computed reactions and their energies (gas phase, electronic energies; products apart; ±0.6 kcal/mol)

reaction, reaction energy (kcal/mol)
N#C[C@H]1C=C[C@H](O)C=C1>>N#Cc1ccccc1.O  -26.6
N#C[C@H]1C=C[C@H](O)C=C1>>C#N.Oc1ccccc1  -11.7
N#C[C@H]1C=C[C@H](O)C=C1>>N#C[C@@H]1[C@H]2C=C(O)C[C@@H]12  3.1
N#C[C@H]1C=C[C@H](O)C=C1>>N#C[C@@H]1C=C[C@H]2O[C@H]2C1  9.6
N#C[C@H]1C=C[C@H](O)C=C1>>N#CC1C=C=CC=C1.O  55.5
N#C[C@H]1C=C[C@H](O)C=C1>>C=CC(C#N)/C=C\C=O  14.1